Lowest calculated barriers found (gas phase, no zero-point energy; reactants and products apart; closed-shell steps only; from a machine-learned potential)

From N#CO[C@@]12C=C[C@@H]1C2
  N#COC1=CC=CC1   ΔE -49.0 ± 0.6 kcal/mol, Ea = 24.1 ± 2.1 kcal/mol
  C=C1C=CC1N=C=O   ΔE -47.7 ± 0.6 kcal/mol, Ea = 41.4 ± 0.6 kcal/mol
  C1=CC=CC=1.N=C=O   ΔE +10.5 ± 0.6 kcal/mol, Ea = 68.9 ± 0.6 kcal/mol
From CC1=C(N)P2[C@@H]1C[C@@H]2C
  CC1=CCC(C)P=C1N   ΔE -16.6 ± 0.6 kcal/mol, Ea = 32.8 ± 2.1 kcal/mol
  C=CC.CC1=C(N)P=C1   ΔE +52.1 ± 0.6 kcal/mol, Ea = 52.7 ± 0.6 kcal/mol
  CC1=[C-][NH2+]P2[C@@H]1C[C@@H]2C   ΔE +40.0 ± 0.6 kcal/mol, Ea = 79.2 ± 2.1 kcal/mol
  CC(=C=N)[C@H]1C[C@H](C)P1   ΔE +13.7 ± 0.6 kcal/mol, Ea = 84.8 ± 0.7 kcal/mol
From OC1=C=COCON1
  O=C1C=COCON1   ΔE -48.5 ± 0.6 kcal/mol, Ea = 18.6 ± 0.6 kcal/mol
  N=C(O)/C=C/OC=O   ΔE -87.9 ± 0.6 kcal/mol, Ea = 26.3 ± 0.6 kcal/mol
  C#C/C(O)=N\OCO   ΔE -14.0 ± 0.6 kcal/mol, Ea = 52.9 ± 0.6 kcal/mol
  O=CC1=C(O)NOC1   ΔE -46.7 ± 0.6 kcal/mol, Ea = 53.7 ± 0.6 kcal/mol
  C#CC(=O)NOCO   ΔE -18.9 ± 0.6 kcal/mol, Ea = 58.9 ± 0.6 kcal/mol
From CC#CCSN.FC1=CN2ON12
  CC(=C=CSN)C1(F)CN2ON21   ΔE -47.6 ± 0.8 kcal/mol, Ea = 24.8 ± 0.9 kcal/mol
From C=C/C(O)=C/CNO
  C=C/C(O)=C/C=N.O   ΔE -35.3 ± 0.6 kcal/mol, Ea = 58.3 ± 0.6 kcal/mol
  C/C=C(/O)C1CN1O   ΔE +16.6 ± 0.6 kcal/mol, Ea = 75.8 ± 0.6 kcal/mol
  C/C=C(O)\C=C\NO   ΔE +0.8 ± 0.6 kcal/mol, Ea = 76.5 ± 0.6 kcal/mol
  C=C[C@@H](O)[C@@H]1CNO1   ΔE +21.0 ± 0.6 kcal/mol, Ea = 85.8 ± 0.6 kcal/mol
From C[BH2-][OH+]OCC(C)(C)C
  CBO.CC(C)(C)C=O.[H][H]   ΔE -74.9 ± 0.6 kcal/mol, Ea = 13.9 ± 0.7 kcal/mol